Easiest reactions found, calculated (gas phase, electronic energies; products apart; closed-shell steps only)

# CC(=O)NC1=NNCC1
→ C/C(O)=N\C1=NNCC1: barrier 41 ± 1 kcal/mol, ΔE = 9 ± 1 kcal/mol
→ CC(=O)/N=C1\CCNN1: barrier 53 ± 1 kcal/mol, ΔE = 7 ± 1 kcal/mol
→ CC(=O)NC1=CC[NH2+][N-]1: barrier 63 ± 1 kcal/mol, ΔE = 38 ± 1 kcal/mol
→ C.O=C=NC1=NNCC1: barrier 86 ± 1 kcal/mol, ΔE = 15 ± 1 kcal/mol
→ CCNN=C=NC(C)=O: barrier 100 ± 1 kcal/mol, ΔE = 31 ± 1 kcal/mol


# CN(C)C1=NNCC1
→ CN(C)C1=CC[NH2+][N-]1: barrier 59 ± 1 kcal/mol, ΔE = 39 ± 1 kcal/mol
→ C[N+](C)=C1CC[N-]N1: barrier 69 ± 1 kcal/mol, ΔE = 32 ± 1 kcal/mol
→ C=CC(N=N)N(C)C: barrier 88 ± 1 kcal/mol, ΔE = 29 ± 1 kcal/mol
→ CN(C)[C@]12C[C@H]1NN2: barrier 93 ± 1 kcal/mol, ΔE = 50 ± 1 kcal/mol
→ CN(C)C1CCN=N1: barrier 113 ± 2 kcal/mol, ΔE = 8 ± 1 kcal/mol


# CS(=O)C1=NNCC1
→ [CH2-][S+](O)C1=NNCC1: barrier 52 ± 1 kcal/mol, ΔE = 28 ± 1 kcal/mol
→ CS(=O)C1=CC[NH2+][N-]1: barrier 60 ± 1 kcal/mol, ΔE = 37 ± 1 kcal/mol
→ C[S+](O)[C-]1CCN=N1: barrier 62 ± 1 kcal/mol, ΔE = 24 ± 1 kcal/mol
→ CS(=O)C1(N=N)CC1: barrier 67 ± 2 kcal/mol, ΔE = 23 ± 1 kcal/mol
→ C[S+](O)C1=NN[CH-]C1: barrier 72 ± 1 kcal/mol, ΔE = 46 ± 1 kcal/mol
→ C/C=C(\N=N)S(C)=O: barrier 82 ± 1 kcal/mol, ΔE = 16 ± 1 kcal/mol
→ CS(=O)C1CCN=N1: barrier 111 ± 2 kcal/mol, ΔE = 0 ± 1 kcal/mol


# C1=NNCC1
→ C1=C[N-][NH2+]C1: barrier 59 ± 1 kcal/mol, ΔE = 39 ± 1 kcal/mol
→ C=C[N-][NH+]=C: barrier 65 ± 1 kcal/mol, ΔE = 37 ± 1 kcal/mol
→ [CH-]1CCN=[NH+]1: barrier 66 ± 1 kcal/mol, ΔE = 24 ± 1 kcal/mol
→ [C]1CCNN1: barrier 75 ± 1 kcal/mol, ΔE = 38 ± 1 kcal/mol
→ [C-]#[N+]NCC: barrier 81 ± 1 kcal/mol, ΔE = 29 ± 1 kcal/mol